Computed reactant, transition state and product (electronic energies, gas phase; ±0.5 kcal/mol)

ClC1(Br)C=CCC1 → Br.ClC1=CC=CC1 (loss of hydrogen bromide)

13
reactant, positions in Å
Cl -1.876 1.959 0.265
C -1.030 0.406 0.124
Br -2.391 -1.017 0.005
C -0.144 0.119 1.290
C 1.008 -0.412 0.878
C 1.054 -0.563 -0.618
C -0.094 0.344 -1.084
H -0.468 0.287 2.305
H 1.796 -0.748 1.534
H 0.874 -1.606 -0.894
H 2.010 -0.270 -1.048
H 0.285 1.353 -1.249
H -0.603 0.007 -1.981

13
transition state, 32 kcal/mol above the reactant
Cl -2.165 1.734 0.269
C -0.748 0.825 0.215
Br -1.838 -1.870 -0.505
C -0.048 0.371 1.319
C 1.020 -0.388 0.850
C 0.915 -0.561 -0.564
C 0.024 0.583 -1.033
H -0.342 0.515 2.347
H 1.729 -0.903 1.481
H 0.049 -1.425 -0.592
H 1.777 -0.861 -1.145
H 0.647 1.466 -1.220
H -0.597 0.373 -1.896

13
product, 12 kcal/mol relative to the reactant
Cl -1.933 2.133 0.283
C -0.599 1.062 0.251
Br -1.854 -2.498 -0.619
C -0.056 0.417 1.298
C 1.045 -0.405 0.794
C 1.155 -0.252 -0.542
C 0.113 0.715 -1.020
H -0.380 0.485 2.324
H 1.671 -1.028 1.415
H -0.604 -1.929 -0.242
H 1.880 -0.724 -1.186
H 0.556 1.602 -1.480
H -0.571 0.278 -1.751

Bond lengths, start to saddle to product (Å; atoms in order): C2-Br3 1.97, 2.99, 3.87; C6-H10 1.09, 1.22, 2.45; Br3-H10 3.44, 1.94, 1.42